Computed reactant, transition state and product (gas phase, electronic energies; from a machine-learned potential, ±3 kJ/mol)

COCC(=O)CP(C)(C)=O → CO/C=C(/O)CP(C)(C)=O

Start (Å)
C 0.892 0.009 0.784
C -0.077 -1.017 1.312
O -0.466 -1.000 2.459
C -0.644 -2.004 0.317
P -0.055 1.341 -0.021
C 1.200 2.391 -0.767
C -0.734 2.287 1.347
O -1.070 0.837 -0.970
O 0.269 -2.231 -0.727
C -0.374 -2.729 -1.882
H 1.539 -0.432 0.028
H 1.471 0.416 1.612
H -0.903 -2.927 0.845
H -1.560 -1.541 -0.069
H 1.967 2.671 -0.047
H 0.720 3.289 -1.154
H 1.656 1.854 -1.597
H -1.359 1.633 1.952
H -1.346 3.092 0.944
H 0.054 2.704 1.972
H -0.863 -3.686 -1.679
H -1.115 -2.012 -2.243
H 0.391 -2.874 -2.638

Saddle point (Å), 186 kJ/mol above the start
C 0.897 -0.047 0.660
C -0.227 -1.017 1.048
O -1.002 -0.545 1.954
C -0.396 -2.135 0.286
P -0.083 1.380 0.227
C 0.811 2.492 -0.848
C -0.652 2.343 1.610
O -1.285 0.875 -0.650
O 0.597 -2.553 -0.598
C 0.055 -3.204 -1.723
H 1.501 -0.360 -0.192
H 1.522 0.177 1.525
H -1.171 -2.856 0.518
H -1.461 -0.070 -0.431
H 1.662 2.909 -0.312
H 0.157 3.302 -1.166
H 1.164 1.948 -1.721
H -1.276 1.690 2.215
H -1.195 3.215 1.247
H 0.210 2.667 2.194
H -0.532 -4.078 -1.424
H -0.590 -2.533 -2.298
H 0.887 -3.532 -2.342

Product (Å), 46 kJ/mol from the start
C 0.247 0.161 -0.114
C -0.697 -0.963 0.246
O -1.953 -0.666 0.706
C -0.306 -2.237 0.206
P -0.565 1.778 -0.109
C 0.543 2.868 -1.010
C -0.527 2.346 1.595
O -1.935 1.710 -0.679
O 0.997 -2.549 -0.082
C 1.125 -3.816 -0.703
H 0.653 -0.006 -1.114
H 1.102 0.182 0.567
H -0.975 -3.052 0.456
H -2.296 0.078 0.177
H 1.553 2.828 -0.605
H 0.165 3.888 -0.942
H 0.555 2.568 -2.056
H -1.094 1.640 2.201
H -1.003 3.324 1.652
H 0.492 2.413 1.971
H 0.713 -4.601 -0.066
H 0.613 -3.831 -1.667
H 2.186 -3.993 -0.850

Changing bonds at start, saddle and product (Å; atoms numbered as listed): C4–H14 1.10, 2.43, 3.05; O3–H14 2.81, 2.48, 0.97